Calculated reaction energies (gas phase, no zero-point energy; reactants and products apart; ±3 kJ/mol)

reaction, reaction energy (kJ/mol)
C=CN1OC1F.N[SiH](O)CCl -> C=CN[C@H](F)O[Si@@](N)(O)CCl | -443
C[N+](C)=CN[BH2-]O -> CN(C)/C=N/BO.[H][H] | -15
C[N+](C)=CN[BH2-]O -> NBO.[CH]N(C)C | 77
C[N+](C)=CN[BH2-]O -> C=[N+](C)/C=N/[BH2-]O.[H][H] | 297
C[N+](C)=CN[BH2-]O -> BO.CNC.[C-]#[NH+] | 203
O=COC(O)(O)/C(Br)=N\F -> O=C(O)/C(Br)=N\F.O=CO | -9
O=COC(O)(O)/C(Br)=N\F -> O.O=COC(=O)/C(Br)=N\F | 50
O=COC(O)(O)/C(Br)=N\F -> O=COC(O)(O)/C(F)=N\Br | -107
O=COC(O)(O)/C(Br)=N\F -> O=C=O.OC(O)=C(Br)NF | -68
O=COC(O)(O)/C(Br)=N\F -> OC1(O)OC(F)ON=C1Br | -48